Loss of formaldehyde: 10 computed examples (gas phase, no zero-point energy; products apart; closed-shell steps only; ±0.6 kcal/mol)

reaction energy, barrier in kcal/mol
CCC(=C=C(C)N)N(C)CO>>C=O.CCC(/C=C(/C)N)=N/C  -0.4  37.9
CC(CCN)NCO>>C=O.CC(N)CCN  +16.7  39.8
CC(S)(C=N)CO>>C/C(S)=C/N.C=O  +18.3  43.5
CC1(OCO)CCNNC1>>C=O.CC1(O)CCNNC1  +9.5  46.0
O=C1OCOC1(F)Br>>C=O.O=C(F)C(=O)Br  +19.8  49.5
C=NCOCC>>C=NCC.C=O  +13.4  89.6
CCC(C)(CO)CCCF>>C=O.CCC(C)CCCF  +19.3  92.8
C[C@H](CO)[C@](C)(Cl)C#N>>C=O.CCC(C)(Cl)C#N  +17.6  94.2
C[C@H](N)[C@](Cl)(CN)CO>>C=O.C[C@H](N)[C@H](Cl)CN  +22.5  98.7
C=C(C)SC(=O)C(=N)CO>>C=C(C)SC(=O)C=N.C=O  +24.0  100.1